Loss of acetaldehyde, calculated (gas phase, no zero-point energy; products apart; closed-shell steps only; from a machine-learned potential)

barrier, reaction energy in kJ/mol
C=COCCOCC | C=COCC.CC=O | 205 ± 1 | -3 ± 1
CC(=O)C(C)CF | C=CCF.CC=O | 365 ± 3 | 133 ± 2
CN[C@@](C)(F)[C@@H](N)[C@H](C)O | CC=O.CNC(C)(F)CN | 423 ± 3 | 64 ± 3
CC1OCN(C)CC(=O)S1 | CC=O.CN1CSC(=O)C1 | 132 ± 3 | 14 ± 3
CO[C@@H](C)[C@H](SC)[C@H](C)O | CC=O.COC(C)CSC | 374 ± 3 | 66 ± 3
C[C@@H](O)CO[C@@H](C)O | CC(O)CO.CC=O | 199 ± 1 | 59 ± 1